Lowest calculated barriers found (electronic energies, gas phase; products apart; closed-shell steps only; from a machine-learned potential, ±3 kJ/mol)

BN/C(=C\N)OCCPN
  BN=C=CN.NPCCO   barrier 263 kJ/mol   ΔE = 148 kJ/mol